Isomers, calculated energies in kcal/mol (electronic energies, gas phase; best shapes found; machine-learned potential)

C[C@@H]1CC(=N)[C@H](S)C1  0.0
C[C@@H]1C=C(N)[C@H](S)C1  0.1 ± 0.6
C[C@H]1C[C@H]2S[C@@]2(N)C1  1.3 ± 0.6
CC(C)/C=C(/N)C=S  13.6 ± 0.6

---

CC1C(=N)OCC1=O  0.0
CC1C=NOCC1=O  40.1 ± 0.6
CC1=C(O)CON=C1  44.9 ± 0.6
CC1C=NOC=C1O  48.9 ± 0.6
CC(=O)/C(C)=C\N=O  57.7 ± 0.6
CC1[C]NOCC1=O  73.3 ± 0.6
C=C1O[C@@H](N=O)[C@@H]1C  80.1 ± 0.6
C=C1O[C@@H](N=O)[C@H]1C  80.5 ± 0.6
CC1C=[NH+]OC=C1[O-]  86.6 ± 0.6

---

C=C1CC=C1C(C)=O  0.0
C=C=C(C=C)C(C)=O  3.2 ± 0.3
CC(=O)C1=CC=C1C  28.7 ± 0.3

---

C[C@@]1(CO)CC[C@]2(C)S[C@]12Cl  0.0
CC1=CC[C@@](C)(CO)[C@]1(S)Cl  6.2 ± 0.8
C/C=C/CC(C)(CO)C(=S)Cl  21.9 ± 0.8

---

C=C(/N=C(/N)F)SC(=O)CN  0.0
NCC(=O)C(=S)C/N=C(/N)F  5.8 ± 0.8
NCC(=O)S[C@@]12CN1[C@]2(N)F  36.9 ± 0.8
NCC(=S)OC(N)(F)C1=NC1  43.4 ± 0.8
NCC(=O)SC1=[N+]([C-](N)F)C1  64.1 ± 0.8

---

SNC1=CCS1  0.0
C1CC2(NS2)S1  1.0 ± 0.4
CCSC1=NS1  3.5 ± 0.4
SCCC1=NS1  4.0 ± 0.4